[R]C=CC#N with phosphine (addition): calculated barriers for 12 substituents R (gas phase, no zero-point energy; relative to separate molecules; lowest routes found; from a machine-learned potential)

R = difluoromethyl: N#C/C=C/C(F)F.P → N#CCC(P)C(F)F

| R | barrier (kcal/mol) | reaction energy (kcal/mol) |
|---|---|---|
| carboxymethyl | 42.7 ± 0.6 | -23.8 ± 0.6 |
| trimethylsilyl | 42.8 ± 0.6 | -24.6 ± 0.6 |
| difluoromethyl | 43.9 ± 0.6 | -25.7 ± 0.6 |
| methylthio | 44.1 ± 2.1 | -21.2 ± 0.5 |
| H | 44.3 ± 0.4 | -25.6 ± 0.3 |
| chloromethyl | 44.6 ± 0.5 | -25.1 ± 0.5 |
| hydroxymethyl | 45.0 ± 0.5 | -23.9 ± 0.5 |
| cyclobutyl | 45.3 ± 0.6 | -22.8 ± 0.6 |
| methyl | 46.1 ± 0.4 | -22.7 ± 0.4 |
| benzyl | 47.1 ± 0.8 | -22.6 ± 0.8 |
| ethyl | 47.8 ± 0.5 | -22.0 ± 0.5 |
| dimethylamino | 51.3 ± 2.1 | -12.4 ± 0.6 |